Loss of formaldehyde, calculated (electronic energies, gas phase; products apart; closed-shell steps only; machine-learned potential)

(reaction energy, barrier; eV)
C=C(C)C(=C)C(C)CO | C=C(C)C(=C)CC.C=O | 0.82 ± 0.02 | 4.03 ± 0.02
C/C(F)=C(\F)OCO | C=O.CC(F)C(=O)F | -0.42 ± 0.02 | 1.28 ± 0.03
C=C/C(=C\N)CO | C=O.CC=C=CN | 1.60 ± 0.02 | 2.62 ± 0.02
CC/C(=C/N(C)OC)CCl | C=O.CCC(/C=N\C)CCl | -0.88 ± 0.03 | 1.76 ± 0.03
C=C(C(C)S)C(C)(C)CO | C=C(C(C)C)C(C)S.C=O | 0.88 ± 0.03 | 4.02 ± 0.03
COC(C)(C)PC | C=O.CPC(C)C | 0.46 ± 0.02 | 3.60 ± 0.09
C[C@H](Br)[C@@H](C)NC#CCO | C#CN[C@H](C)[C@H](C)Br.C=O | 1.00 ± 0.03 | 2.90 ± 0.03
C=N/C(C(=O)NC)=C(\Cl)OC | C=N/C(=C\Cl)C(=O)NC.C=O | 0.37 ± 0.03 | 3.44 ± 0.09
C=C(C)C(=C)C(C)CO | C=C(C)/C(C)=C/C.C=O | 0.76 ± 0.02 | 1.91 ± 0.02
C=C(C)C(=C)C(C)CO | C=C(C)/C(C)=C\C.C=O | 0.86 ± 0.02 | 1.91 ± 0.02
CN/C=C(\BCOO)CCO | C=O.CN/C=C(\BO)CCO | -3.53 ± 0.03 | 0.88 ± 0.04
C=C(C)N(/C=C/N)CO | C=C(C)/N=C\CN.C=O | 0.87 ± 0.03 | 2.21 ± 0.03
C=C(CO)C(=S)CCO | C=C(CO)C(C)=S.C=O | 0.74 ± 0.03 | 3.94 ± 0.03
C=C(N)C#CN(OC)SC | C=C(N)C=C=NSC.C=O | -1.73 ± 0.03 | 0.97 ± 0.03